Computed reactions, easiest found (gas phase, no zero-point energy; products apart; closed-shell steps only; ±0.5 kcal/mol)

reaction, barrier, reaction energy (kcal/mol)
CC(=N)N(N)C=O >> CC#N.N/N=C/O  35.5  16.7
CC(=N)N(N)C=O >> CC(=N)N1NC1O  66.5  26.2
CC(=N)N(N)C=O >> C=C1NC(O)N1N  71.9  29.7
CC(=N)N(N)C=O >> C=C([NH-])[NH+](N)C=O  79.7  57.4
CC(=N)N(N)C=O >> CC(=N)N=N.[C-]#[O+].[H][H]  85.4  49.5
CC(=N)N(N)C=O >> C.N#CN(N)C=O  105.8  18.5
CO[SiH2]C(C)SC >> C=C[SiH2]OC.CS  71.1  23.7
CO[SiH2]C(C)SC >> CO[SiH3].[CH2-]/[S+]=C\C  76.4  65.9
CO[SiH2]C(C)SC >> C=O.CSC(C)[SiH3]  79.8  48.5
CO[SiH2]C(C)SC >> C.CSC(C)[SiH]=O  88.5  17.8
CO[SiH2]C(C)SC >> C.CC1[SiH]([O-])[S+]1C  89.7  11.3
C=C(O)[C@@](C)(C(O)=S)[C@H](N)O >> C=C(O)[C@@](C)(C(=O)S)[C@H](N)O  31.9  -9.2
C=C(O)[C@@](C)(C(O)=S)[C@H](N)O >> C=C(O)C(C)(C=N)C(O)=S.O  56.5  13.7